Computed reactions, easiest found (electronic energies, gas phase; reactants and products apart; from a machine-learned potential, ±3 kJ/mol)

reaction, reaction energy, barrier (kJ/mol)
C=CNC(C)C.COCNC=O>>C/C=N\C(C)C.COC/N=C\O,+44,133
NC1=N[C]SC1Cl>>N/C(=C\Cl)N=C=S,-150,56
NC1=N[C]SC1Cl>>[C-]#[N+]C(N)(Cl)C=S,-12,81
NC1=N[C]SC1Cl>>N=C1N[C]SC1Cl,-55,169
C=N[C@](C)(CN)[C@@](F)(Cl)SC>>C/N=C(\C)C(F)(Cl)SC.C=N,+86,206
CC1=NOCO1.CC=C=NC>>C=C1OCON1/C(CC)=N\C,-53,164
CC1=NOCO1.CC=C=NC>>C=C/C(=N/C)C1(C)NOCO1,-37,199
CC1=NOCO1.CC=C=NC>>CC#CN(C)N1OCOC1C,+111,251